Calculated reactions, lowest barriers found (electronic energies, gas phase; products apart; closed-shell steps only)

CC(C)(C=N)C1=C(O)SC1
→ C=C(C(O)=S)C(C)(C)C=N: Ea = 28.2 ± 0.7 kcal/mol   ΔE = -6.4 ± 0.7 kcal/mol
→ C=N.CC(C)=C1CSC1=O: Ea = 66.3 ± 0.7 kcal/mol   ΔE = +6.7 ± 0.7 kcal/mol
→ CC(C)(C=N)C1CSC1=O: Ea = 68.9 ± 0.7 kcal/mol   ΔE = -17.8 ± 0.7 kcal/mol
→ CC(C)(C=N)C(=C=O)CS: Ea = 70.4 ± 0.7 kcal/mol   ΔE = +3.1 ± 0.7 kcal/mol

* * *

C=CCC(C)([BH2-]C)C#[O+]
→ C=CCC(C)(BC)C=O: Ea = 8.9 ± 0.6 kcal/mol   ΔE = -20.4 ± 0.6 kcal/mol
→ BC(C)(CC=C)C(C)=O: Ea = 21.6 ± 0.7 kcal/mol   ΔE = -13.3 ± 0.6 kcal/mol
→ CBC1(C)CCCC1=O: Ea = 28.4 ± 0.7 kcal/mol   ΔE = -44.9 ± 0.6 kcal/mol
→ C=CCC(C)(C)C1=[O+][BH2-]1: Ea = 41.3 ± 0.6 kcal/mol   ΔE = -10.0 ± 0.6 kcal/mol
→ BC.C=C1CC(C)C1=O: Ea = 58.3 ± 0.7 kcal/mol   ΔE = +9.1 ± 0.6 kcal/mol

* * *

C=CCc1cc(=O)[nH]c(=O)[nH]1
→ C[C@@H]1CC2=NC(=O)NC(=O)[C@@H]21: Ea = 61.7 ± 0.8 kcal/mol   ΔE = +20.5 ± 0.8 kcal/mol
→ CC1CC2=CC(=O)NC(=O)N21: Ea = 69.4 ± 2.1 kcal/mol   ΔE = +7.8 ± 0.8 kcal/mol
→ C=C[C@@H]1[C@@H]2NC(=O)NC(=O)[C@H]12: Ea = 73.9 ± 2.1 kcal/mol   ΔE = +21.4 ± 0.8 kcal/mol
→ C=CCC1=CC(=O)[NH2+]C([O-])=N1: Ea = 85.8 ± 0.8 kcal/mol   ΔE = +45.5 ± 0.8 kcal/mol
→ C=CCC1=[NH+]C([O-])=NC(=O)C1: Ea = 86.0 ± 0.8 kcal/mol   ΔE = +41.6 ± 0.8 kcal/mol
→ C=CCC1=NC(=O)NC(=O)C1: Ea = 87.7 ± 0.8 kcal/mol   ΔE = +15.8 ± 0.8 kcal/mol